Computed reactions, easiest found (gas phase, no zero-point energy)

reaction, reaction energy, barrier (kcal/mol)
CCC1=CCC1=S -> C=CC(=C=S)CC | -0.3 ± 0.5 | 31.3 ± 0.5
CCC1=CCC1=S -> CCC1=C[C@H]2S[C@@H]12 | +18.5 ± 0.5 | 70.7 ± 2.1
CCC1=CCC1=S -> S=C1CCC12CC2 | +6.4 ± 0.5 | 75.8 ± 2.1
CCC1=CCC1=S -> CCC1=CC=C1S | +41.1 ± 0.5 | 83.2 ± 0.5
CCC1=CCC1=S -> CC[C@]12C[C@H]1C2=S | +18.8 ± 0.5 | 86.3 ± 2.1